Calculated barriers (gas phase, no zero-point energy; from a machine-learned potential, ±0.7 kcal/mol)

reactant: O=C=C1COCC(F)=N1
product: O=C1C2=NC1(F)COC2
barrier: 53.4 kcal/mol

reactant: O=C=C1COCC(F)=N1
product: C=C1N=C(F)COC1=O
barrier: 63.9 kcal/mol

reactant: O=C=C1COCC(F)=N1
product: O=CC1=NC(F)=COC1
barrier: 65.2 kcal/mol

reactant: O=C=C1COCC(F)=N1
product: C=C(C=O)/N=C(/F)C=O
barrier: 65.8 kcal/mol

reactant: O=C=C1COCC(F)=N1
product: FC1=COCC=N1.[C-]#[O+]
barrier: 66.2 kcal/mol